Computed reactions, easiest found (electronic energies, gas phase; reactants and products apart; closed-shell steps only; machine-learned potential)

CC(S)C1(CN=O)CCC1
* CC1SN(O)CC12CCC2, barrier 2.99 ± 0.09 eV   energy change -0.50 ± 0.03 eV
* CC/C=C(\CN=O)C(C)S, barrier 3.41 ± 0.09 eV   energy change -0.19 ± 0.03 eV
* CC=S.O=NCC1CCC1, barrier 3.45 ± 0.03 eV   energy change 1.04 ± 0.03 eV
* CCC/C(=C\N=O)C(C)S, barrier 3.55 ± 0.03 eV   energy change -0.37 ± 0.03 eV
* C.O=NCC1(C=S)CCC1, barrier 3.90 ± 0.09 eV   energy change 0.89 ± 0.03 eV  (loss of methane)

* * *

N=C[C@]12C[Si@H]1[C@]2(S)C=S
* N=CC1(C(=S)C=S)C[SiH2]1, barrier 0.91 ± 0.03 eV   energy change -0.39 ± 0.03 eV
* N=C[C@@H]1C[Si@H]1C(=S)C=S, barrier 2.28 ± 0.03 eV   energy change -0.42 ± 0.03 eV

* * *

C=C(CO)/N=C(/F)CN
* CC1(CO)N=C(F)CN1, barrier 2.39 ± 0.03 eV   energy change -0.70 ± 0.03 eV
* OCC1CNCC(F)=N1, barrier 2.66 ± 0.03 eV   energy change -0.49 ± 0.03 eV

* * *

C[C@H]1C(C)(C)CN[Si@]1(C)O
* C.CC1[Si](=O)NCC1(C)C, barrier 2.67 ± 0.03 eV   energy change 1.41 ± 0.03 eV  (loss of methane)
* C=[Si](O)NCC(C)(C)CC, barrier 3.79 ± 0.03 eV   energy change 1.99 ± 0.03 eV
* CCC(C)(C)C/N=[Si](/C)O, barrier 3.95 ± 0.03 eV   energy change 1.75 ± 0.03 eV
* C=C(C)[C@H](C)[Si@@](C)(O)NC, barrier 4.66 ± 0.03 eV   energy change 0.72 ± 0.03 eV
* C=N[Si@](C)(O)[C@@H](C)C(C)C, barrier 4.71 ± 0.03 eV   energy change 0.94 ± 0.03 eV

* * *

CN(N=S)[C@]1(S)[C@@H]2C=C[C@@]21C
* CC1=C[C@@H]2[C@H]1C(S)=[N+](C)N2[S-], barrier 0.95 ± 0.03 eV   energy change -0.58 ± 0.04 eV  ([3,3] sigmatropic shift)
* CC1=CC=CC1(S)N(C)N=S, barrier 1.18 ± 0.10 eV   energy change -1.80 ± 0.03 eV  (ring opening)
* C/[N+](=N\S)[C@]1([S-])[C@@H]2C=C[C@@]21C, barrier 1.88 ± 0.03 eV   energy change 1.08 ± 0.03 eV  ([1,5] hydrogen shift)
* CN(N=S)C(=S)C1(C)C=CC1, barrier 2.06 ± 0.03 eV   energy change -1.09 ± 0.03 eV
* C[NH+](N=S)C1([S-])C2C=CC21C, barrier 2.10 ± 0.03 eV   energy change 2.00 ± 0.09 eV  ([1,3] hydrogen shift)

* * *

BCC1CC(=C)CO1
* [BH3-]CC1=[O+]CC(=C)C1, barrier 0.71 ± 0.03 eV   energy change 0.63 ± 0.03 eV  ([1,3] hydrogen shift)
* BCC(=O)CC(=C)C, barrier 3.26 ± 0.09 eV   energy change -0.72 ± 0.02 eV
* BC/C=C/C(=C)CO, barrier 3.41 ± 0.02 eV   energy change 0.24 ± 0.02 eV
* C=C1C=CC[BH2-][OH+]C1, barrier 3.54 ± 0.03 eV   energy change -0.23 ± 0.02 eV

* * *

C=C(Cl)N(C)C(=C)NC
* C=C([N-]C)/[N+](C)=C(\C)Cl, barrier 1.78 ± 0.03 eV   energy change 1.36 ± 0.03 eV  ([1,5] hydrogen shift)
* C=C(Cl)[NH+](C)C(=C)[N-]C, barrier 2.22 ± 0.03 eV   energy change 1.90 ± 0.03 eV  ([1,3] hydrogen shift)

* * *

C[C@H]1C=C=C[C@@H](O)O1
* C#C/C=C\C.O=CO, barrier 1.05 ± 0.01 eV   energy change -0.82 ± 0.01 eV  (retro-[4+2] cycloaddition)
* C#C/C=C/O.CC=O, barrier 1.13 ± 0.01 eV   energy change -0.03 ± 0.01 eV  (retro-[4+2] cycloaddition)
* CC(O)C=C=CC=O, barrier 1.60 ± 0.01 eV   energy change -1.04 ± 0.01 eV

* * *

C=C(N)CN=O.CCC#CC=O
* CCC#CC(O)CC(=N)CN=O, barrier 0.55 ± 0.04 eV   energy change -0.77 ± 0.04 eV  (addition)
* CC/C=C(\C=O)C/C(N)=C\N=O, barrier 1.21 ± 0.04 eV   energy change -2.34 ± 0.04 eV  (addition)
* C=C(N)CNOC(=C=CC)C=O, barrier 1.25 ± 0.04 eV   energy change -0.96 ± 0.04 eV  (addition)
* C=C(CN=O)NC(=C=CO)CC, barrier 1.27 ± 0.04 eV   energy change -0.47 ± 0.04 eV  (addition)
* CCC(=C=C=O)CC(N)CN=O, barrier 1.46 ± 0.09 eV   energy change -0.95 ± 0.04 eV  (addition)
* CCC(=C=C=O)C(C)(N)CN=O, barrier 1.67 ± 0.04 eV   energy change -1.02 ± 0.04 eV  (addition)

* * *

NSN1C=CC1.ON/C=C/S
* NSN1CCC1S/C=C/NO, barrier 0.80 ± 0.03 eV   energy change -1.40 ± 0.03 eV  (addition)
* NSN1CC(C(C=S)NO)C1, barrier 0.98 ± 0.03 eV   energy change -1.25 ± 0.03 eV  (addition)

* * *

CN1CCONC=N1
* C=O.C=[N+](C)[N-]C=N, barrier 1.54 ± 0.09 eV   energy change 0.25 ± 0.02 eV  (retro-[5+2] cycloaddition)
* C=CN(C)/N=C\NO, barrier 3.19 ± 0.03 eV   energy change 0.38 ± 0.02 eV

* * *

C=C1CC[C@H](N)[C@@H]1O
* C/C(=C\O)CCC=N, barrier 2.34 ± 0.02 eV   energy change 0.44 ± 0.02 eV
* C[C@@]12CC[C@H](N)[C@@H]1O2, barrier 2.76 ± 0.02 eV   energy change 0.24 ± 0.02 eV
* C=C1CC=CC1O.N, barrier 3.06 ± 0.03 eV   energy change 0.71 ± 0.02 eV  (loss of ammonia)
* C/C(=C\O)C/C=C/N, barrier 3.22 ± 0.02 eV   energy change 0.56 ± 0.02 eV
* C=CCCC(N)C=O, barrier 3.65 ± 0.03 eV   energy change 0.40 ± 0.02 eV
* C=C(C=O)CCCN, barrier 3.76 ± 0.02 eV   energy change 0.24 ± 0.02 eV
* C=C(CC)C(O)C=N, barrier 4.43 ± 0.02 eV   energy change 0.61 ± 0.02 eV